Computed reactions, easiest found (electronic energies, gas phase; products apart; closed-shell steps only; machine-learned potential)

# CSN=C1CC=CC1
→ CSN1[C@H]2C=CC[C@H]21: barrier 65.6 ± 2.1 kcal/mol; reaction energy +24.6 ± 0.6 kcal/mol


# CC(C)/C=C/[C@H]1C[C@H]1CF
→ CC(C)C/C=C\C/C=C\F: barrier 40.0 ± 0.7 kcal/mol; reaction energy -4.0 ± 0.7 kcal/mol
→ CC(C)C/C=C/C/C=C/F: barrier 55.5 ± 0.7 kcal/mol; reaction energy -4.0 ± 0.7 kcal/mol
→ CC(C)C/C=C\C=C/CF: barrier 65.1 ± 2.1 kcal/mol; reaction energy -6.5 ± 0.7 kcal/mol
→ C=C(CF)C/C=C/C(C)C: barrier 67.5 ± 2.1 kcal/mol; reaction energy -5.3 ± 0.7 kcal/mol
→ C=CCC(F)/C=C/C(C)C: barrier 67.9 ± 0.7 kcal/mol; reaction energy -6.4 ± 0.7 kcal/mol
→ CC(=C/CF)/C=C/C(C)C: barrier 71.8 ± 2.1 kcal/mol; reaction energy -9.8 ± 0.7 kcal/mol
→ C=C(/C=C/C(C)C)CCF: barrier 72.6 ± 2.1 kcal/mol; reaction energy -9.6 ± 0.7 kcal/mol


# NC1(F)N=CC=C=C1CO
→ N/C(F)=N\C=C/C#CCO: barrier 20.9 ± 0.8 kcal/mol; reaction energy -22.4 ± 0.7 kcal/mol  (ring opening)
→ N/C(F)=N/C=C\C#CCO: barrier 21.8 ± 0.8 kcal/mol; reaction energy -21.7 ± 0.7 kcal/mol  (ring opening)
→ F.N=C1N=CC=C=C1CO: barrier 49.1 ± 0.7 kcal/mol; reaction energy +6.5 ± 0.7 kcal/mol  (loss of hydrogen fluoride)